Calculated start, saddle point and product (gas phase, electronic energies; ±0.3 kcal/mol)

C#C[C@@H](O)[C@H]1C[C@@H]1C → C#C.C[C@H]1C[C@@H]1C=O (loss of acetylene)

Reactant (Å):
C -0.86 0.63 -3.03
C -0.46 0.97 -1.94
C 0.00 1.41 -0.62
O -1.08 1.90 0.17
C 0.67 0.28 0.13
C 0.68 0.27 1.63
C -0.15 -0.73 0.87
C 0.27 -2.18 0.84
H -1.21 0.33 -3.98
H 0.73 2.22 -0.76
H -1.67 2.39 -0.41
H 1.56 -0.08 -0.37
H 0.15 1.07 2.13
H 1.57 -0.08 2.12
H -1.21 -0.54 0.87
H -0.08 -2.68 -0.05
H 1.36 -2.26 0.86
H -0.11 -2.71 1.71

Transition state (Å), 71.5 kcal/mol above it:
C -1.63 0.70 -3.17
C -1.42 1.23 -2.08
C 0.20 1.43 -0.34
O -0.75 2.03 0.30
C 0.90 0.36 0.30
C 0.73 0.20 1.82
C 0.01 -0.73 0.95
C 0.46 -2.15 0.78
H -1.86 0.27 -4.12
H 0.57 1.83 -1.27
H -1.34 2.24 -0.50
H 1.81 0.03 -0.16
H 0.19 0.99 2.31
H 1.62 -0.16 2.32
H -1.04 -0.53 0.80
H 0.19 -2.53 -0.20
H 1.54 -2.23 0.90
H -0.01 -2.78 1.54

Product (Å), at 7.8 kcal/mol:
C -2.10 2.78 -3.89
C -1.95 2.48 -2.73
C 0.06 0.75 -0.40
O -0.97 1.24 0.02
C 0.92 -0.14 0.39
C 0.89 0.03 1.90
C 0.22 -1.15 1.29
C 0.81 -2.52 1.42
H -2.24 3.04 -4.91
H 0.38 0.96 -1.44
H -1.81 2.21 -1.70
H 1.84 -0.45 -0.07
H 0.27 0.83 2.26
H 1.82 -0.14 2.41
H -0.86 -1.08 1.24
H 0.54 -3.15 0.57
H 1.89 -2.47 1.47
H 0.45 -3.01 2.33

Bond lengths, start to saddle to product (Å; atoms in order): C2–C3 1.47, 2.39, 3.52; O4–H11 0.96, 1.01, 2.14; C2–H11 2.41, 1.88, 1.07